Lowest calculated barriers found (gas phase, electronic energies; reactants and products apart; closed-shell steps only; from a machine-learned potential, ±0.02 eV)

Reactant: C=CCON.NC(=O)C(N)=S
Product: CC(CON)OC(=N)C(N)=S
Barrier: 1.72 eV
Reaction energy: -0.15 eV

Reactant: C=CCON.NC(=O)C(N)=S
Product: C=CCONC(N)(O)C(N)=S
Barrier: 1.80 eV
Reaction energy: 0.05 eV

Reactant: C=CCON.NC(=O)C(N)=S
Product: N=C(OCCCON)C(N)=S
Barrier: 2.00 eV
Reaction energy: -0.04 eV

Reactant: C=CCON.NC(=O)C(N)=S
Product: NOCCCNC(=S)C(N)=O
Barrier: 2.79 eV
Reaction energy: -0.97 eV

Reactant: NNC1COCCO1
Product: N/N=C/COCCO
Barrier: 2.75 eV
Reaction energy: 0.27 eV

Reactant: NNC1COCCO1
Product: NN/C=C/OCCO
Barrier: 3.04 eV
Reaction energy: 0.77 eV

Reactant: NNC1COCCO1
Product: [O-]C1COCC[NH2+]N1
Barrier: 3.34 eV
Reaction energy: 1.95 eV

Reactant: NNC1COCCO1
Product: C1=COCCO1.NN
Barrier: 3.52 eV
Reaction energy: 1.01 eV

Reactant: NNC1COCCO1
Product: N[NH2+][C-]1COCCO1
Barrier: 3.56 eV
Reaction energy: 2.68 eV

Reactant: NNC1COCCO1
Product: C=COC(CO)NN
Barrier: 3.77 eV
Reaction energy: 0.38 eV

Reactant: NNC1COCCO1
Product: C=COCC(O)NN
Barrier: 3.93 eV
Reaction energy: 0.33 eV

Reactant: NNC1COCCO1
Product: C[C@@H]1OC[C@@H](NN)O1
Barrier: 4.07 eV
Reaction energy: -0.35 eV

Reactant: NNC1COCCO1
Product: NNCC1OCCO1
Barrier: 4.10 eV
Reaction energy: 0.14 eV

Reactant: NNC1COCCO1
Product: COCCO/C=N\N
Barrier: 4.43 eV
Reaction energy: 0.40 eV

Reactant: NNC1COCCO1
Product: COCCO/C=N/N
Barrier: 4.57 eV
Reaction energy: 0.48 eV

Reactant: COC(N)/C(C)=C\O
Product: C/C(C=O)=C/N.CO
Barrier: 1.15 eV
Reaction energy: 0.18 eV

Reactant: COC(N)/C(C)=C\O
Product: C/C(=C\N)CO.C=O
Barrier: 2.18 eV
Reaction energy: 0.79 eV

Reactant: COC(N)/C(C)=C\O
Product: C/C(C=N)=C/O.CO
Barrier: 2.20 eV
Reaction energy: 0.40 eV

Reactant: CNO[C@@](F)(P)[C@H](O)C(C)C
Product: CNOC(=P)C(O)C(C)C.F
Barrier: 2.55 eV
Reaction energy: 0.46 eV

Reactant: CNO[C@@](F)(P)[C@H](O)C(C)C
Product: CC(C)C(O)C(F)=P.CNO
Barrier: 2.91 eV
Reaction energy: 0.94 eV

Reactant: CNO[C@@](F)(P)[C@H](O)C(C)C
Product: C=N.CC(C)[C@@H](O)[C@](O)(F)P
Barrier: 3.00 eV
Reaction energy: -0.80 eV

Reactant: CNO[C@@](F)(P)[C@H](O)C(C)C
Product: CNOC(F)(P)C=C(C)C.O
Barrier: 3.37 eV
Reaction energy: 0.48 eV